Addition, calculated (gas phase, no zero-point energy; relative to separate molecules; closed-shell steps only; ±0.8 kcal/mol)

barrier in kcal/mol
C=C(S)NO.C[C@H](Cl)[C@@H]1[BH2-][NH2+]1 → C[C@@](S)(NO)[C@@](C)(Cl)[C@@H]1[BH2-][NH2+]1: 69.5
C1C[C@H]2NC[C@@H]12.C=C1CNC1=C → CC1=C(C[C@]23CC[C@H]2NC3)CN1: 57.3
CC(=O)NCCl.ClC1C=N1 → C/C(=N/CCl)O[C@H]1N[C@@H]1Cl: 40.9
NOC(N)=C=S.O=C1CC=CP1 → NO/C(N)=C/SC1C=CC(=O)P1: 11.1
NOC1CNC1.S=C(Br)C1=CC1 → NOC1CN(SC(Br)=C2CC2)C1: 36.3
C=NCCBr.N=C1CSCS1 → NC1(C/N=C/CBr)CSCS1: 37.9
CC1(N)C=C1.FC1=C(S)CO1 → C[C@]1(N)C[C@@H]1[C@@]1(F)OCC1=S: 12.5
CC1CSC1=S.FC1=NC1Br → CC1=C(SN2[C@H](F)[C@H]2Br)SC1: 35.4
C=CCC1CO1.C=NC(N)PC → CP/C(N)=N/CCCCC1CO1: 29.4
C#CC#CPC.CC(CO)CO → C#C/C(=C\PC)OCC(C)CO: 49.5
CC(=O)NCCl.ClC1C=N1 → CC(O)(NCCl)N1C=C1Cl: 56.5
C#CC(C)CS.O=c1[nH]c(P)cs1 → C#C[C@H](C)CS[C@@]1(O)NC(P)=CS1: 37.4
BC(N)=C(Cl)Cl.C#C/C(Cl)=C/C → C#C[C@H](Cl)[C@@H](C)BC(N)=C(Cl)Cl: 4.2
C#CC(O)NS.OC(=S)Br → C=C(SC(=O)Br)C(O)NS: 21.0
C#CCC(N)Br.CC(O)=C=N → C[C@](O)(C#N)/C=C/C[C@@H](N)Br: 17.1
CC1(O)CP1.CN1BC1C#N → CN1B[C@H]1C(=N)[C@H]1P[C@@]1(C)O: 85.1
CNC(=O)CCl.OC1NC=C1P → CN[C@H](CCl)OPC1=CN[C@@H]1O: 75.7
C=C1CC(S)C1.OC/C(Br)=N/P → C=C1CC(SN(P)C(Br)CO)C1: 79.2
CC(=O)N1SS1.O/C=C/CS → CC(O)(O/C=C/CS)N1SS1: 40.8
C=C(CF)[C-]1C2O[S+]12.CC1N=CCS1 → CC1SCCN1C/C(=C\F)[C-]1C2O[S+]12: 46.4
CC1CSC1=S.FC1=NC1Br → C[C@H]1CS[C@@H]1S[C@]1(F)N=C1Br: 30.1
CCSC(O)=S.N=c1cnsnc1 → CCSC(=O)SC1NSN=CC1=N: 9.4
BC(N)=C(Cl)Cl.C#C/C(Cl)=C/C → BC(=N)C(Cl)(Cl)C(=C)/C(Cl)=C/C: 38.1
CC(=O)N1SS1.O/C=C/CS → C=C(OC(O)CCS)N1SS1: 38.8
C=C([SiH3])C=S.O/C=C(\O)CO → C=C([SiH3])[C@H](S)[C@@H](O)C(=O)CO: 13.4